Loss of methylamine, calculated barrier (gas phase, no zero-point energy; closed-shell steps only; machine-learned potential, ±0.6 kcal/mol)

barrier in kcal/mol
C=C(C)[C@](C)(N)[C@@](N)(O)NC>>C=C(C)C(C)(N)C(N)=O.CN  35.1
CN[C@H](C)[C@@](C)(N)NC>>CN.CNC(C)C(C)=N  55.1
B/C=C(/C)CC(C)NC>>B/C=C(/C)CC=C.CN  69.4
N=C(CN)NO>>CN.N=C=[NH+][O-]  80.8
CC(O)=C=CCN>>C#CC(C)=O.CN  82.6
NCC1C=COCN1>>C1=COCN=C1.CN  101.8